[1,2] hydrogen shift, calculated (gas phase, electronic energies; closed-shell steps only)

(barrier, reaction energy; kcal/mol)
CC1=CC2=C(SC2)C1=S>>CC1=CC2C=[S+]C2=C1[S-]  50.2 ± 0.7  +20.7 ± 0.7
CC1NSC=CN1C>>CC1NSC[C]N1C  62.2 ± 0.6  +33.4 ± 0.6
C=N/C(N=N)=N\CCC>>C=N[C-](N=N)/[NH+]=C/CC  70.2 ± 0.6  +10.6 ± 0.6
C1=NC=NNC1>>C1=N[CH-][NH+]=NC1  59.0 ± 0.4  +12.9 ± 0.4
CC1=CNOC1>>CC1[C]NOC1  58.2 ± 0.4  +19.7 ± 0.4
FCC1=CC=NOC1>>FCC1=C[C]NOC1  75.4 ± 0.6  +34.7 ± 0.6
CC1=N/C(=C\F)SC1>>CC1C=[S+]/C(=C/F)[N-]1  66.2 ± 2.1  +50.9 ± 2.1
CCC(C)(C)/C(C)=N/O>>CCC(C)(C)/C(C)=[NH+]/[O-]  56.0 ± 0.6  +12.4 ± 0.6
CCC(=C=O)CN=S>>CCC(=C=O)/C=[NH+]/[S-]  42.3 ± 2.1  -16.6 ± 2.1
C1=NC=NNC1>>[C]1N=CCNN1  82.5 ± 0.4  +41.6 ± 0.4
CCCCCN=S>>CCCC/C=[NH+]/[S-]  46.0 ± 2.1  -11.9 ± 2.1
C1=NC=NNC1>>C1=NCC=[NH+][N-]1  54.2 ± 0.4  +11.6 ± 0.4